Isomers, calculated energies in kcal/mol (gas phase, electronic energies; best shapes found; machine-learned potential, ±0.6 kcal/mol)

| isomer | energy |
|---|---|
| CC/C(C=N)=C(\C)CN | 0.0 |
| C/C(CN)=C1\CCC1N | 9.8 |
| C[C@]1([C@@H]2CC[C@H]2N)CN1 | 16.5 |
| C[C@H](CN)[C@@]12CC[C@@H]1N2 | 21.1 |

---

| isomer | energy |
|---|---|
| C[C@H]1CO[C@](C)(S)C1=O | 0.0 |
| C[C@H]1COS[C@H](C)C1=O | 9.9 |
| C=C(S)C(=O)C(C)CO | 10.2 |
| CC(=S)C(=O)C(C)CO | 10.5 |
| CC(=S)/C(O)=C(\C)CO | 15.5 |
| CC1=C(O)C(C)COS1 | 19.7 |
| CC(=S)[C@]1(O)OC[C@H]1C | 21.6 |
| C=C1S[C@]1(O)[C@@H](C)CO | 26.5 |

---

| isomer | energy |
|---|---|
| O=C1NCC1B(O)O | 0.0 |
| NCC(=C=O)B(O)O | 10.8 |
| OB(O)C1CN=C1O | 20.5 |
| OB(O)C1=C(O)NC1 | 24.6 |

---

| isomer | energy |
|---|---|
| C=C(C)C(=C)[SiH3] | 0.0 |
| CC1=C([SiH3])CC1 | 4.2 |
| C=C(C)C1C[SiH2]1 | 8.0 |

---

| isomer | energy |
|---|---|
| O=C=NC(CCl)CC1CCC1 | 0.0 |
| O=C1N[C@H](CCl)[C@H]1C1CCC1 | 6.3 |
| N=C(O)C(/C=C\Cl)C1CCC1 | 16.9 |
| OC1=N[C@H](CCl)[C@H]1C1CCC1 | 21.2 |
| NC(CCl)C(=C=O)C1CCC1 | 22.5 |
| O=CN1[C@H](CCl)[C@H]1C1CCC1 | 27.2 |
| [O-]C(=C\C1CCC1)/[NH+]=C/CCl | 45.4 |

---

| isomer | energy |
|---|---|
| N#CCC(N=C=O)C(F)(F)F | 0.0 |
| N#C[C@H]1C(=O)N[C@H]1C(F)(F)F | 10.2 |
| N#CC(=C=O)C(N)C(F)(F)F | 21.2 |
| N#C[C@H]1C(O)=N[C@H]1C(F)(F)F | 25.1 |
| N#CC1=C(O)NC1C(F)(F)F | 30.6 |

---

| isomer | energy |
|---|---|
| O=C=NC(O)COC(F)(F)F | 0.0 |
| O=CN/C(O)=C\OC(F)(F)F | 7.9 |
| O=C1N[C@H](O)[C@H]1OC(F)(F)F | 9.9 |
| N=C(O)C(C=O)OC(F)(F)F | 11.0 |
| OC1=N[C@H](O)[C@H]1OC(F)(F)F | 24.6 |
| OC1=C(OC(F)(F)F)C(O)N1 | 40.5 |
| [O-]C(=C\OC(F)(F)F)/[NH+]=C/O | 42.5 |

---

| isomer | energy |
|---|---|
| CCC(C)N=C=O | 0.0 |
| C[C@H]1C(=O)N[C@H]1C | 7.7 |
| C[C@H]1C(O)=N[C@H]1C | 23.2 |
| CC(=C=O)C(C)N | 25.3 |
| CC1=C(O)NC1C | 37.8 |

---

| isomer | energy |
|---|---|
| C[C@@H](C(=N)F)[C@H](C)O | 0.0 |
| C[C@@H]1O[C@@](N)(F)[C@@H]1C | 5.0 |
| C/C(=C(\N)F)C(C)O | 9.5 |

---

| isomer | energy |
|---|---|
| O=CCC1CC(=O)N1 | 0.0 |
| C[C@@H](N=C=O)[C@H]1CO1 | 14.9 |
| O=C1C[C@H]([C@H]2CO2)N1 | 23.2 |